Calculated reaction energies (gas phase, electronic energies; reactants and products apart; from a machine-learned potential)

reactant: C=C[C:2]1(C=[CH2:1])C(C)[C:3]1(C)[CH3:4]
product: C=C/[C:2](=C/[CH3:1])C(C)[C:3](C)=[CH2:4]
bonds: broken C2–C3, C4–H5; formed C1–H5
reaction energy: -10.1 ± 0.4 kcal/mol

reactant: C=C[C:2]1(C=[CH2:1])C(C)(C)[CH:3]1[CH3:4]
product: C=C/[C:2](=C/[CH3:1])C(C)(C)[CH:3]=[CH2:4]
bonds: broken C2–C3, C4–H5; formed C1–H5
reaction energy: -3.0 ± 0.4 kcal/mol

reactant: CC1C(C)(C)C1([CH:2]=[CH2:1])[CH:3]=[CH2:4]
product: C[C@H]1C(C)(C)[C@@]12[C@H:2]1[CH2:1][CH2:4][C@@H:3]21
bonds: formed C1–C4, C2–C3
reaction energy: +15.4 ± 0.4 kcal/mol

* * *

reactant: C1=NN=[C:1]=N[CH2:2]1.O=C1CN[C:3]1=[S:4]
product: O=C1CN[C:3]1([c:1]1nnc[cH:2]n1)[SH:4]
bonds: broken C2–H5; formed C1–C3, H5–S4
reaction energy: -66.4 ± 0.8 kcal/mol

* * *

reactant: CC[C@@H](C)[C@H]([BH:1]C(F)=S)[NH:2]C
product: CCC(C)C1[BH-:1](C(F)=S)[NH+:2]1C
bonds: formed B1–N2
reaction energy: -21.0 ± 0.8 kcal/mol

reactant: CC[C@@H](C)[C@@H](NC)[BH:1][C:2](F)=[S:3]
product: CC[C@@H](C)[C@@H](NC)[B:1]1[C@@H:2](F)[S:3]1
bonds: broken B1–H4; formed B1–S3, C2–H4
reaction energy: -15.7 ± 0.8 kcal/mol

reactant: CN[C@H]([C@H](C)[CH2:1]C)[BH:2][C:3](F)=[S:4]
product: CN[C@@H]1[C@H](C)[C@@H:1](C)[C@H:3](F)[S:4][BH:2]1
bonds: broken C1–H5, B2–C3; formed C1–C3, B2–S4, C3–H5
reaction energy: -34.5 ± 0.8 kcal/mol

reactant: CN[C@H:3]([C@H:2](C)[CH2:1]C)[BH:4]C(F)=S
product: C/[NH+]=[CH:3]\[CH:2](C)[BH-:4](C(F)=S)[CH2:1]C
bonds: broken C1–C2, C3–B4; formed C1–B4, C2–B4
reaction energy: -1.5 ± 0.8 kcal/mol

reactant: CC[C@@H](C)[C@H:1]([BH:2][C:3](F)=[S:4])[NH:5]C
product: CCC(C)/[CH:1]=[N:5]/C.F[CH:3]1[BH:2][S:4]1
bonds: broken C1–B2, N5–H6; formed B2–S4, C3–H6
reaction energy: +5.3 ± 0.8 kcal/mol